Calculated relative energies of isomers, kJ/mol (gas phase, electronic energies; best shapes found; ±3 kJ/mol)

isomer,energy
C/C=N/C(=C=NC(=S)Br)C=O,0
C/C=N/C1=C=NC(Br)SC1=O,10
C/C=N/C#C/N=C(/Br)SC=O,54

isomer,energy
CC(=O)/C(F)=N\CC#N,0
C=NC(=O)C(C)(F)C#N,14
C=NC(O)(F)C(=C)C#N,20
C=N[C@@]1(F)O[C@@]1(C)C#N,85